Isomers by computed energy, kcal/mol (gas phase, no zero-point energy; best shapes found; machine-learned potential, ±0.6 kcal/mol)

SC/N=C1\NCS1  0
[S-]C/[NH+]=C1\NCS1  16
C=[NH+]/C([S-])=N\CS  27

C=C[C@H](S)[C@H](C)C(=O)S  0
C=CC(S)CCC(O)=S  2
S[C@H]1CCO[C@@]2(S)C[C@@H]12  15
C[C@@H]1O[C@@]2(S)C[C@H]2[C@H]1S  16
C[C@H]1S[C@@H]1[C@@H]1C[C@@]1(O)S  19
C=C[C@H](S)[C@@H]1C[C@@]1(O)S  25